Easiest reactions found, calculated (gas phase, no zero-point energy; relative to separate molecules; products apart, ions in contact)

O=C=CCC(=O)O.[CH2-][S+](C)C

| product | barrier (kcal/mol) | reaction energy (kcal/mol) |
|---|---|---|
| C[S+](C)C.O=C=CCC(=O)[O-] | -5.2 ± 0.8 | -24.2 ± 0.8 |

CC(C)(C)[C@H]1C=C[C@H](F)C=C1

| product | barrier (kcal/mol) | reaction energy (kcal/mol) |
|---|---|---|
| CC(C)(C)c1ccccc1.F | 48.2 ± 0.8 | -22.4 ± 0.8 |
| CC(C)(C)C1=C[C@@H]2[C@H](F)[C@@H]2C1 | 53.8 ± 0.8 | +12.4 ± 0.8 |

C=C(C#COC(C)N)OC

| product | barrier (kcal/mol) | reaction energy (kcal/mol) |
|---|---|---|
| C=C(C=C=O)OC.CC=N | 14.9 ± 0.7 | -13.6 ± 0.7 |
| C=C(C=C=O)OC.C=CN | 22.5 ± 0.7 | -10.6 ± 0.7 |

COC[C@H]1C=C[C@H](P(C)C)C=C1

| product | barrier (kcal/mol) | reaction energy (kcal/mol) |
|---|---|---|
| C=PC.COCC1C=CC=CC1 | 52.1 ± 0.8 | +31.6 ± 0.8 |
| COC[C@@H]1[C@H]2C=C(P(C)C)C[C@H]21 | 66.1 ± 0.8 | +10.1 ± 0.8 |
| C=O.CP(C)[C@H]1C=C[C@H](C)C=C1 | 90.3 ± 2.2 | +8.9 ± 0.8 |
| COC[C@@H]1C=C[C@@H]2C[C@H]1CP2C | 94.2 ± 0.8 | -13.0 ± 0.8 |